Isomers by computed energy, eV (gas phase, electronic energies; best shapes found; ±0.02 eV)

CC(=O)/N=C/C(=O)Cl  0.00
CC(=O)[NH+]=C=C([O-])Cl  1.09
CC(=O)N=C=C(O)Cl  1.42
CC(O)=[N+]=C=C([O-])Cl  1.58